Calculated reactions, lowest barriers found (gas phase, electronic energies; relative to separate molecules; from a machine-learned potential, ±0.04 eV)

Reactant: C=C(N)CSC.N/C(CO)=N/O
Product: CSC[C@@](C)(N)[C@](N)(CO)N=O
Barrier: 1.35 eV
Reaction energy: 0.03 eV